Loss of acetaldehyde: 6 computed examples (electronic energies, gas phase; products apart; closed-shell steps only; ±0.5 kcal/mol)

reaction energy, barrier in kcal/mol
C=COC(N)CC → C/C=C\N.CC=O: 8.9, 41.3
C=COC(N)CC → C/C=C/N.CC=O: 9.2, 41.9
CCOC(F)N=C(C)C → CC(C)/N=C/F.CC=O: 11.8, 49.4
CC(O)C(F)=C=S → CC=O.FC#CS: 38.0, 51.8
C=CO[C@@](C)(Cl)[C@H](Br)OC → C=C(Cl)C(Br)OC.CC=O: 9.3, 53.9
CC(=O)N(N)P → CC=O.NN=P: 34.3, 72.2